Isomers, calculated energies in kcal/mol (gas phase, electronic energies; best shapes found; ±0.6 kcal/mol)

| isomer | energy |
|---|---|
| CC1SCCCC1=N | 0 |
| CCCSC(C)C#N | 5 |
| C=CCC(=N)C(C)S | 22 |
| C/C=C(/N)CCC=S | 23 |

| isomer | energy |
|---|---|
| C/[O+]=C/C(=O)O | 0 |
| COC(O)C#[O+] | 13 |
| C[O+]=C=C(O)O | 34 |

| isomer | energy |
|---|---|
| CC(Cl)(C(=O)F)C(=O)S | 0 |
| CC(Cl)(C(=O)F)C(O)=S | 4 |
| C[C@@]1(Cl)C(=O)S[C@@]1(O)F | 8 |
| C[C@@]1(Cl)C(=S)O[C@@]1(O)F | 17 |

| isomer | energy |
|---|---|
| CN1OCC(=O)OC1N | 0 |
| C=NC(N)OC(=C)OO | 64 |
| C=C1OON(C)C(N)O1 | 78 |

| isomer | energy |
|---|---|
| N=C/C(N)=C/C(=O)Cl | 0 |
| N=C/C(N)=C\C(=O)Cl | 0 |
| N=C1CC(Cl)OC1=N | 5 |
| N=C1C=NC(O)(Cl)C1 | 6 |
| N=CC(=N)CC(=O)Cl | 7 |
| N=CC(=N)/C=C(\O)Cl | 12 |
| N=CC(=N)C(=O)CCl | 20 |
| N=CC(=N)/C=C(/O)Cl | 27 |

| isomer | energy |
|---|---|
| C=C1C=N/C(=N\O)C1 | 0 |
| C=C1[C]N/C(=N\O)C1 | 32 |
| ON=C=NC=C1CC1 | 52 |

| isomer | energy |
|---|---|
| CC(C#N)C=C=C=C=O | 0 |
| C#CC(=C=O)N=C=CC | 29 |
| C#CC1(C=O)N=C1C=C | 31 |
| C#C/C(C=O)=N\C#CC | 31 |

| isomer | energy |
|---|---|
| C[SiH](F)C1=NCCC1=O | 0 |
| C[Si@@]12O[C@@H]1CCN=C2F | 50 |
| C[SiH]1C(=O)CCN=C1F | 51 |
| C[SiH]1C(O)=CCN=C1F | 53 |
| C=C/N=C(/F)[SiH](C)C=O | 75 |

| isomer | energy |
|---|---|
| CCC(NS)NC=O | 0 |
| CCC(/C=[NH+]\[O-])NS | 58 |
| CC/C(=C/NO)NS | 60 |
| CC[C@@H](NS)[C@@H]1NO1 | 66 |

| isomer | energy |
|---|---|
| [O-][N+]1=CC[SiH2]O1 | 0 |
| O=[N+]([O-])/C=C\[SiH3] | 29 |
| O=NO/C=C\[SiH3] | 29 |
| [O-]/[N+](O)=C/C=[SiH2] | 53 |
| [O-][N+](O)=C=C[SiH3] | 71 |